Retro-[4+2] cycloaddition: 12 computed examples (gas phase, electronic energies; products apart; closed-shell steps only; from a machine-learned potential)

barrier, reaction energy in kcal/mol
CSCC(C)C1=C=NCNO1 | C=N.CSCC(C)C(=O)C#N | 8 ± 1 | -60 ± 1
CN1S[C@@H]2C[C@H]1C=C2S | CN=S.SC1=CCC=C1 | 32 ± 1 | 34 ± 2
C[SiH2]C1=CSC(C=S)=CC1C | C#C[SiH2]C.C/C=C\C(=S)C=S | 67 ± 1 | 56 ± 1
CC1CC=C(S)OC1 | C=CC.C=CC(=O)S | 50 ± 1 | 21 ± 1
C=CC1=NNC(N)(OC)ON1 | C=CC(=N)N=N.COC(N)=O | 28 ± 1 | -29 ± 1
C=C=C1NCOC2=C1CCN2 | C=C=C=C1CCNC1=O.C=N | 40 ± 1 | 18 ± 1
CC(=O)C1=CCNCO1 | C=CC(=O)C(C)=O.C=N | 38 ± 1 | 27 ± 1
C1=CCCNN=1 | C#CN=N.C=C | 50 ± 1 | 31 ± 1
C1=CCCNN=1 | C=CC#N.C=N | 12 ± 1 | -36 ± 1
C=C1CC(N)(Cl)C=CO1 | C=C=C.N/C(Cl)=C/C=O | 74 ± 1 | 41 ± 1
CC1=C(O)COCO1 | C=C(O)C(C)=O.C=O | 37 ± 1 | 6 ± 1
CCC1C=C(N)SCC1 | C=C.CC/C=C/C(N)=S | 47 ± 1 | 28 ± 1